Computed reactions, easiest found (electronic energies, gas phase; relative to separate molecules; products in contact; from a machine-learned potential, ±0.6 kcal/mol)

Br.O/C=C\c1ccco1

| product | barrier (kcal/mol) | reaction energy (kcal/mol) |
|---|---|---|
| O/C=C\C1=[O+]CC=C1.[Br-] | 16.3 | +4.7 |
| OC(Br)Cc1ccco1 | 24.1 | -14.2 |
| OC/C=C1/OC=CC1Br | 25.5 | +5.0 |